Calculated reaction energies (gas phase, no zero-point energy; relative to the pair in contact; products in contact; machine-learned potential, ±0.5 kcal/mol)

Start: C/C=C\Br.[Cl-]

| product | reaction energy (kcal/mol) | kind |
|---|---|---|
| C#CC.Cl.[Br-] | 18 | loss of bromide |
| C/C=C/Cl.[Br-] | -8 | substitution at carbon |

* * *

Start: C/C=C/[N+](=O)[O-].[Cl-]

| product | reaction energy (kcal/mol) | kind |
|---|---|---|
| C/C=C\Cl.O=N[O-] | 16 | substitution at carbon |
| C/C=C/N=O.[O-]Cl | 59 | substitution at oxygen |